Isomers, calculated energies in kJ/mol (gas phase, electronic energies; best shapes found)

CB1CC(C)O1 < CBCC(C)=O < CB/C=C(/C)O < C=C(O)CBC < C[BH-](C)CC#[O+]
0, 116 ± 2, 125 ± 2, 167 ± 2, 214 ± 2

COCBc1ccc(OC)cc1 < COCB1C2=CC=C(OC)CC12 < COCB1C2=CCC(OC)=CC12
0, 243 ± 4, 254 ± 4

C=C/C(CN(C)C)=[NH+]\[O-] < C=CC(CN(C)C)N=O < C=CC(C=[N+](C)C)N[O-]
0, 61 ± 3, 139 ± 3

F[SiH2]O/C=C\C1CN1 < N=C/C=C\C(O)[SiH2]F < F[SiH2]C1C=CCNO1 < O=NCC/C=C/[SiH2]F < O=NCC/C=C\[SiH2]F
0, 62 ± 3, 175 ± 2, 213 ± 2, 220 ± 2

COC(=O)/C(CF)=N\O < COC(=O)C(CF)N=O < COC1(O)ON=C1CF
0, 57 ± 3, 113 ± 3

N/C=C\C(=S)C(N)P < N[C@@H]1P[C@H]2C[C@]1(S)N2 < N=C/C=C(/S)C(N)P < N[C@H](P)[C@]1(S)C=CN1 < N[C@H](P)[C@]1([S-])CC=[NH+]1
0, 51 ± 2, 55 ± 2, 139 ± 2, 185 ± 2